Computed reactions, easiest found (electronic energies, gas phase; products apart; closed-shell steps only; from a machine-learned potential)

{
  "reactant": "C/C=C(/F)CS",
  "reactions_kcal_mol": [
    {
      "product": "CCC1(F)CS1",
      "barrier": 55,
      "reaction_energy": -3,
      "error": 1
    },
    {
      "product": "CC/C(F)=C\\S",
      "barrier": 55,
      "reaction_energy": -1,
      "error": 1
    },
    {
      "product": "C=CC(=C)F.S",
      "barrier": 56,
      "reaction_energy": 18,
      "error": 1,
      "type": "loss of hydrogen sulfide"
    },
    {
      "product": "C=C(F)C(C)S",
      "barrier": 61,
      "reaction_energy": -1,
      "error": 2,
      "type": "[1,3] shift of a group"
    },
    {
      "product": "C=CC(F)CS",
      "barrier": 62,
      "reaction_energy": 2,
      "error": 2
    },
    {
      "product": "CC#CCS.F",
      "barrier": 72,
      "reaction_energy": 25,
      "error": 1,
      "type": "loss of hydrogen fluoride"
    },
    {
      "product": "CC=C=CS.F",
      "barrier": 73,
      "reaction_energy": 25,
      "error": 1,
      "type": "loss of hydrogen fluoride"
    },
    {
      "product": "C/C=C/F.C=S",
      "barrier": 88,
      "reaction_energy": 29,
      "error": 1
    }
  ]
}

* * *

{
  "reactant": "COCC(S)C(=S)CN",
  "reactions_kcal_mol": [
    {
      "product": "COC[C@H]1S[C@]1(S)CN",
      "barrier": 37,
      "reaction_energy": -1,
      "error": 1
    },
    {
      "product": "COC[C@H](S)[C@]1(S)CN1",
      "barrier": 44,
      "reaction_energy": 14,
      "error": 1
    },
    {
      "product": "COC/C(S)=C(\\S)CN",
      "barrier": 57,
      "reaction_energy": 2,
      "error": 1,
      "type": "[1,3] hydrogen shift"
    }
  ]
}

* * *

{
  "reactant": "O[C@H]1C=C2CCC[C@H]1O2",
  "reactions_kcal_mol": [
    {
      "product": "O=C1CCC[C@@H]2[C@@H](O)[C@@H]12",
      "barrier": 52,
      "reaction_energy": 1,
      "error": 1,
      "type": "[1,3] shift of a group"
    },
    {
      "product": "C=C1CCCC(C=O)O1",
      "barrier": 70,
      "reaction_energy": -21,
      "error": 2
    },
    {
      "product": "C1C[C-]2[OH+][C@H](C1)[C@H]1O[C@@H]21",
      "barrier": 72,
      "reaction_energy": 59,
      "error": 1
    }
  ]
}

* * *

{
  "reactant": "C/C=C(\\F)C(CO)CCN",
  "reactions_kcal_mol": [
    {
      "product": "CC[C@]1(F)NCC[C@@H]1CO",
      "barrier": 58,
      "reaction_energy": -20,
      "error": 1
    },
    {
      "product": "CC[C@]1(F)OC[C@@H]1CCN",
      "barrier": 68,
      "reaction_energy": -3,
      "error": 1
    },
    {
      "product": "C=CC(CO)/C(F)=C/C.N",
      "barrier": 71,
      "reaction_energy": 15,
      "error": 1,
      "type": "loss of ammonia"
    },
    {
      "product": "CC[C@]1(F)[C@@H](CCN)[C@H]1O",
      "barrier": 77,
      "reaction_energy": 9,
      "error": 2
    },
    {
      "product": "C[C@H]1OC[C@@H](CCN)[C@@H]1F",
      "barrier": 82,
      "reaction_energy": -9,
      "error": 1
    },
    {
      "product": "C[C@H]1OC[C@H](CCN)[C@@H]1F",
      "barrier": 82,
      "reaction_energy": -10,
      "error": 1
    },
    {
      "product": "C[C@H]1[C@H](F)[C@H](CO)[C@H]1CN",
      "barrier": 86,
      "reaction_energy": 2,
      "error": 2
    },
    {
      "product": "C/C=C(\\F)CCCN.C=O",
      "barrier": 91,
      "reaction_energy": 18,
      "error": 1,
      "type": "loss of formaldehyde"
    },
    {
      "product": "C/C=C(\\F)C(C)CO.C=N",
      "barrier": 107,
      "reaction_energy": 20,
      "error": 1
    }
  ]
}